Easiest reactions found, calculated (electronic energies, gas phase; reactants and products apart; closed-shell steps only; ±0.6 kcal/mol)

product, reaction energy, barrier (kcal/mol)

# CS(=O)(=O)C1CS1.Cl
CS(=O)(=O)C(S)CCl	-14.2	48.0
CCl.O=S(O)C1CS1	+10.4	67.8

# C#N.CP(C)C1CS1
CP(C)[C@@H]1S[C@H]1C=N	-10.6	91.6